Isomers by computed energy, kcal/mol (gas phase, electronic energies; best shapes found; from a machine-learned potential)

CC/C=C1/C=CC=[S+]1 < C[C@H]1C[C@]12C=CC=[S+]2 < C/C=C\c1ccc[sH+]1 < C1=CC2CCCC1=[S+]2 < [CH2+]CCc1cccs1 < CCC1=C2C=CC[S+]21 < CCC1C=C=[S+]C=C1
0.0, 8.5 ± 0.6, 28.1 ± 0.6, 35.2 ± 0.6, 37.2 ± 0.6, 51.0 ± 0.6, 62.7 ± 0.6

C=C(CC(C)=O)C(=O)F < C=C1CC(=O)CC1(O)F < C=CCC(=O)CC(=O)F < C=C1C=C(O)CC1(O)F < C=C1CC(O)=CC1(O)F < C=C(C=C=O)C(C)(O)F < C=C(C)C(O)(F)C=C=O
0.0, 4.9 ± 0.6, 6.1 ± 0.6, 10.1 ± 0.6, 14.8 ± 0.6, 20.2 ± 0.6, 25.6 ± 0.6

N=CC1(CO)CS1 < O[C@]12CN[C@H]1SC2 < OCC1NCC1=S < OCC1(S)C=NC1 < OC[C@]12CN[C@H]1S2 < OCC1=CNC1S < OCC1=[S+][CH-]NC1
0.0, 14.8 ± 0.5, 16.9 ± 0.5, 18.7 ± 0.5, 19.3 ± 0.5, 25.6 ± 0.5, 36.7 ± 0.5

C[C@H]1C(=S)CC[C@H]1S < CCC(=S)C/C=C/S < C/C=C(\S)C/C=C/S < CC[C@]1(S)C[C@@H]1C=S
0.0, 18.1 ± 0.6, 18.7 ± 0.6, 24.7 ± 0.6

C[SiH2]C(C)C=C=CC=O < C[SiH2]C(C)CC#CC=O < C/C=C\C#CC(O)[SiH2]C < C[SiH2]C(C)C=C=C=CO < C[SiH-]C(C)CC#CC=[OH+]
0.0, 5.7 ± 0.6, 12.7 ± 0.6, 18.3 ± 0.6, 59.5 ± 2.1

N#CCCC(=O)Cl < N#CCC(=O)CCl < N#CC/C=C(\O)Cl < N#CC/C=C(/O)Cl < N=C=CCC(=O)Cl < N=C1CC1C(=O)Cl
0.0, 10.8 ± 0.5, 18.8 ± 0.5, 19.5 ± 0.5, 26.3 ± 0.5, 38.0 ± 0.5